Calculated reactions, lowest barriers found (electronic energies, gas phase; reactants and products apart; closed-shell steps only; machine-learned potential)

reaction, barrier, reaction energy (kcal/mol)
CBC.OC1CN1 -> C[BH-](C)/[O+]=C\CN | 38.9 ± 0.5 | -26.9 ± 0.5
CBC.OC1CN1 -> CBCC1CN1.O | 87.4 ± 0.5 | -7.3 ± 0.5
CBC.c1ccc(C2CN2)cc1 -> CB(C)[C@@H]1C=CCC=C1[C@H]1CN1 | 42.3 ± 0.9 | 1.6 ± 0.8
CBC.c1ccc(C2CN2)cc1 -> CBC[C@@H]1C=CCC([C@@H]2CN2)=C1 | 65.1 ± 0.9 | 13.4 ± 0.8
CC#CC1CN1.CCO -> CCO/C(C)=C/C1CN1 | 49.3 ± 0.6 | -30.9 ± 0.6
CC#CC1CN1.CCO -> C/C=C(/OCC)C1CN1 | 52.6 ± 0.6 | -28.4 ± 0.6
C1N[C@@H]1[C@H]1CO1.CCO -> CCOC[C@H](N)[C@H]1CO1 | 60.4 ± 0.6 | -27.6 ± 0.6
C1N[C@@H]1[C@H]1CO1.CCO -> C.C1N[C@@H]1[C@H]1CO1.C=O | 65.7 ± 0.6 | 16.0 ± 0.6
C=CC1CN1.CCO -> CCO[C@@H](C)[C@H]1CN1 | 52.2 ± 0.6 | -18.8 ± 0.6
CCO.CP(C)C1CN1 -> CCN1CC1P(C)C.O | 77.4 ± 0.7 | -8.6 ± 0.6
C#CC1CN1.CCO -> C=C(OCC)C1CN1 | 46.4 ± 0.6 | -37.1 ± 0.6
C#CC1CN1.CCO -> CCO/C=C/C1CN1 | 47.6 ± 0.6 | -32.9 ± 0.6
C#CC1CN1.CCO -> C#CC(N)COCC | 57.9 ± 0.6 | -26.5 ± 0.6
C#CCC1CN1.CCO -> CCO/C=C/CC1CN1 | 53.0 ± 0.7 | -30.8 ± 0.6
C#CCC1CN1.CCO -> C=C(C[C@@H]1CN1)[C@@H](C)O | 75.9 ± 2.1 | -37.9 ± 0.6